Computed reactions, easiest found (electronic energies, gas phase; relative to separate molecules; products apart, ions in contact; closed-shell steps only; from a machine-learned potential)

reaction, barrier, reaction energy (kcal/mol)
CNP(C)C/C(C)=C\C(O)S>>CNP(C)C/C(C)=C\C=S.O  41.8 ± 0.8  6.8 ± 0.8
CNP(C)C/C(C)=C\C(O)S>>C=C(C)CP(C)NC.O=CS  72.0 ± 0.8  12.0 ± 0.8
C=C(C)SC1=C=NN=CB1>>CC1=[S+]c2[bH-]cnnc2C1  5.3 ± 0.7  -41.9 ± 0.7
C=C(C)SC1=C=NN=CB1>>C=C(C)/[S+]=C(\C#N)[BH-]1C=N1  12.9 ± 2.2  -24.1 ± 0.7
C=C(C)SC1=C=NN=CB1>>C=C(C)/[S+]=C1[B-]2=C/1N=NC2  48.7 ± 0.7  26.3 ± 0.7
C/C(O)=[NH+]/CO>>C=[NH+]C(C)=O.O  21.9 ± 0.4  16.7 ± 0.4
C/C(O)=[NH+]/CO>>C=O.CC(=[NH2+])O  44.6 ± 0.4  6.7 ± 0.4
C/C(O)=[NH+]/CO>>C=[NH+]C(=C)O.O  84.3 ± 0.4  26.2 ± 0.4
C/C(O)=[NH+]/CO>>CC(=[OH+])/N=C\O.[H][H]  94.2 ± 0.4  38.3 ± 0.4
C=NO[C@@H](NC)[C@@H](C)C(=C)N>>C=C(N)/C(C)=C\NC.CN=O  52.5 ± 0.8  28.3 ± 0.8
C=NO[C@@H](NC)[C@@H](C)C(=C)N>>C=NOC(NC)/C(C)=C(\[CH2-])[NH3+]  81.2 ± 0.8  66.0 ± 0.8
C=NO[C@@H](NC)[C@@H](C)C(=C)N>>C=C(N)[C@@]1(C)O[C@H]1NC.C=N  84.1 ± 2.1  0.4 ± 0.8
C=C(CC(Br)=C=S)OC>>CO[C@@]12CC(=S)[C@]1(Br)C2  18.4 ± 0.6  7.8 ± 0.6
C=C(CC(Br)=C=S)OC>>C=C(CSC#CBr)OC  39.8 ± 0.6  19.4 ± 0.6
C=C(CC(Br)=C=S)OC>>C=C1CC(Br)(C=S)CO1  50.8 ± 0.7  -21.2 ± 0.6
CCC(/C=N/C)=C(/N)F>>CC/C(=C/NC)C(=N)F  6.4 ± 0.6  -5.4 ± 0.6
CCC(/C=N/C)=C(/N)F>>CCC(=C=N)/C=N/C.F  62.2 ± 0.6  24.7 ± 0.6
CCC(/C=N/C)=C(/N)F>>CCC(/C=N/C)C(=N)F  68.2 ± 0.6  0.7 ± 0.6
CCC(/C=N/C)=C(/N)F>>CCC(=C=NC)C(=N)F.[H][H]  71.9 ± 0.6  39.8 ± 0.6
CCC(/C=N/C)=C(/N)F>>C=N/C=C(\CC)C(N)F  100.3 ± 0.6  7.8 ± 0.6
CCC(=N)N(C#N)C(C)=S>>C/C(S)=N/C#N.CCC#N  31.0 ± 0.7  2.4 ± 0.7
CCC(=N)N(C#N)C(C)=S>>C=C([S-])/[N+](C#N)=C(\N)CC  32.6 ± 0.7  16.4 ± 0.7
CCC(=N)N(C#N)C(C)=S>>C=C(S)N(C#N)C(=N)CC  61.4 ± 0.7  9.3 ± 0.7
CCC(=N)N(C#N)C(C)=S>>C=C=S.CCC(=N)N=C=N  61.9 ± 0.7  32.6 ± 0.7
CCC(=N)N(C#N)C(C)=S>>CC(=S)N1C(=N)CCC1=N  90.5 ± 0.8  -16.9 ± 0.7
C/N=C(/C=O)N(C)N>>CN[C]N(C)N.[C-]#[O+]  48.9 ± 0.6  15.3 ± 0.6
C=C1CN(C)C(=C)C1Cl>>C=C1C[NH+](C)C(=C)[C-]1Cl  69.0 ± 0.6  38.3 ± 0.6
C=C1CN(C)C(=C)C1Cl>>C=C1[CH-][N+](C)=C(C)C1Cl  76.0 ± 0.6  18.8 ± 0.6
F[C@@H]1C[C@@H]2O[C@H]12.NC(=O)/C=C/Cl>>N/C(O)=C/[C@H](Cl)[C@]12C[C@@H](F)[C@H]1O2  49.7 ± 0.9  -9.3 ± 0.8
F[C@@H]1C[C@@H]2O[C@H]12.NC(=O)/C=C/Cl>>N/C(O)=C/[C@H](Cl)[C@@]1(F)C[C@@H]2O[C@@H]21  56.9 ± 0.8  -6.3 ± 0.8
Cl[C@@]12O[C@@H]1SS2>>O=CC(Cl)=S=S  20.0 ± 0.5  -19.3 ± 0.4
Cl[C@@]12O[C@@H]1SS2>>OC1(Cl)[C]SS1  52.7 ± 0.4  26.0 ± 0.4
C=C=CC(C)(Br)CF>>Br.C#C/C=C(\C)CF  44.2 ± 0.6  19.0 ± 0.6
C=C=CC(C)(Br)CF>>Br.C=C=CC(=C)CF  47.1 ± 0.6  19.6 ± 0.6
C=C=CC(C)(Br)CF>>Br.C=C=C/C(C)=C/F  47.4 ± 0.6  17.4 ± 0.6
C=C=CC(C)(Br)CF>>C=C=CC(C)(F)CBr  48.9 ± 0.6  -1.8 ± 0.6
C=C=CC(C)(Br)CF>>C#CC.C=C(Br)CF  63.5 ± 0.6  27.8 ± 0.6
C=C=CC(C)(Br)CF>>C=C=CC(CF)CBr  64.6 ± 0.6  3.0 ± 0.6